Easiest reactions found, calculated (gas phase, no zero-point energy; relative to the pair in contact; products in contact; closed-shell steps only; ±0.7 kcal/mol)

# C=[O+]C.Fc1ccccc1
1. C[O+]1C[C@H]2C=C[C@@H]1C(F)=C2; barrier 19.4 kcal/mol   ΔE = +16.6 kcal/mol  ([4+2] cycloaddition)
2. C/[O+]=C\C1(F)C=CCC=C1; barrier 42.8 kcal/mol   ΔE = +11.0 kcal/mol  (addition)

# O=N[O-].c1ccccc1
1. O=Nc1ccccc1.[OH-]; barrier 58.1 kcal/mol   ΔE = +26.5 kcal/mol
2. O=N[C@@H]1C=C[C@H]([O-])C=C1; barrier 63.1 kcal/mol   ΔE = +48.6 kcal/mol

# CC(=O)Oc1ccccc1.O=N[O-]
1. CC(=O)[O-].O=NOc1ccccc1; barrier 38.6 kcal/mol   ΔE = +6.0 kcal/mol  (substitution at carbon)

# Fc1ccccc1.O=[N+]=O
1. O=[N+]1O[C@@H]2C=C[C@@]1(F)C=C2; barrier 13.7 kcal/mol   ΔE = +6.1 kcal/mol  ([4+2] cycloaddition)
2. O=[N+]1O[C@H]2C=C[C@@H]1C(F)=C2; barrier 13.9 kcal/mol   ΔE = +8.0 kcal/mol  ([4+2] cycloaddition)

# O=[N+]=O.[SiH3]c1ccccc1
1. O=[N+](O[SiH3])c1ccccc1; barrier 1.6 kcal/mol   ΔE = -60.5 kcal/mol
2. O=[N+]1O[C@H]2C=C[C@@H]1C([SiH3])=C2; barrier 8.0 kcal/mol   ΔE = -1.3 kcal/mol  ([4+2] cycloaddition)

# C=[OH+].FCc1ccccc1
1. C=O.F.[CH2+]c1ccccc1; barrier 6.4 kcal/mol   ΔE = +1.1 kcal/mol  (loss of hydrogen fluoride)

# CC(=O)c1ccccc1.C[C+](C)C
1. CC(=O)C1=CC(C(C)(C)C)C=C[CH+]1; barrier 2.8 kcal/mol   ΔE = -0.7 kcal/mol  (addition)

# C=CCc1ccccc1.C[C+](C)C
1. C=CCC1(C(C)(C)C)C=C[CH+]C=C1; barrier 3.7 kcal/mol   ΔE = +1.1 kcal/mol  (addition)